Computed reactions, easiest found (electronic energies, gas phase; relative to separate molecules)

reaction, reaction energy, barrier (kJ/mol)
C=CC=C.CC(=O)OC=C=O -> CC(=O)OC1CC=CCC1=O | -235 ± 2 | 108 ± 9
C=CC=C.CC(=O)OC=C=O -> CC1(OC=C=O)CC=CCO1 | -31 ± 2 | 165 ± 2
C=CC=C.CC(=O)OC=C=O -> C=C=CCC(C)(O)OC=C=O | 55 ± 2 | 237 ± 2
C=CC=C.CC(=O)OC=C=O -> C=CCCOC(=C)OC=C=O | 78 ± 2 | 237 ± 2
C=CC=C.CC(=O)OC=C=O -> C=CCCOC#COC(C)=O | 104 ± 2 | 238 ± 2